Computed barriers and reaction energies (electronic energies, gas phase; relative to the pair in contact; products in contact; ±1.8 kJ/mol)

C=[N+]=[N-:1].C=[O+:2][CH3:3] → C=[N+]=[N:1][CH3:3].C=[O:2] (substitution at carbon): broken O2–C3; formed N1–C3; Ea = 47 kJ/mol   reaction energy -54 kJ/mol